Computed reactions, easiest found (gas phase, electronic energies; reactants and products apart; closed-shell steps only; machine-learned potential)

# CC#C/C=C/C=O.c1ccoc1
1. CC1=C=C[C@H](C=O)[C@@H]2OC=C[C@H]12; Ea = 154 ± 2 kJ/mol, ΔE = 10 ± 2 kJ/mol

---

# O=C/C=C/F
1. FC1C=CO1; Ea = 187 ± 2 kJ/mol, ΔE = 98 ± 2 kJ/mol
2. O/C=C\[C]F; Ea = 214 ± 1 kJ/mol, ΔE = 204 ± 1 kJ/mol
3. O=C=CCF; Ea = 276 ± 1 kJ/mol, ΔE = 4 ± 2 kJ/mol
4. C#CC=O.F; Ea = 343 ± 1 kJ/mol, ΔE = 129 ± 2 kJ/mol

---

# C=C/C=C/OC.NCCN
1. CO/C=C/CCNCCN; Ea = 248 ± 3 kJ/mol, ΔE = -51 ± 3 kJ/mol
2. C=CC(COC)NCCN; Ea = 251 ± 3 kJ/mol, ΔE = -34 ± 3 kJ/mol
3. COC/C=C/CNCCN; Ea = 268 ± 3 kJ/mol, ΔE = -36 ± 3 kJ/mol
4. C=C[C@H](COC)[C@@H](N)CN; Ea = 430 ± 3 kJ/mol, ΔE = -70 ± 3 kJ/mol

---

# CC1=CP2C[C@H]2[C@H]1C
1. CC1=C(C)CCP=C1; Ea = 227 ± 2 kJ/mol, ΔE = -3 ± 2 kJ/mol
2. C=C/P=C\C(C)=C\C; Ea = 273 ± 9 kJ/mol, ΔE = 99 ± 2 kJ/mol
3. C[C@@H]1C=CP=C[C@H]1C; Ea = 275 ± 2 kJ/mol, ΔE = 20 ± 2 kJ/mol